Easiest reactions found, calculated (electronic energies, gas phase; reactants and products apart; closed-shell steps only)

reaction, reaction energy, barrier (kcal/mol)
C/C=C/CNCOC>>C=CCC.COC=N  3.8 ± 0.6  56.0 ± 0.6
C/C=C/CNCOC>>C=NC/C=C/C.CO  16.6 ± 0.6  57.4 ± 0.6
C/C=C/CNCOC>>C/C=C/CNC.C=O  14.7 ± 0.6  73.6 ± 0.6
C/C=C/CNCOC>>CC(C)C1CNCO1  -21.0 ± 0.6  91.0 ± 0.6
C/C=C/CNCOC>>CO[C@H]1NCC[C@H]1C  -18.7 ± 0.6  100.1 ± 0.6
C/C=C/CNCOC>>C=CC.C=NCOC  22.8 ± 0.6  106.9 ± 0.6
C=C=C(C)C(=C)C(C)CC>>C=C1CC(C(C)CC)=C1C  -8.0 ± 0.4  35.6 ± 0.4
C=C=C(C)C(=C)C(C)CC>>C=C1[C@H](CC)C[C@H]2C[C@@]12C  -21.7 ± 0.4  70.3 ± 0.4
C=C=C(C)C(=C)C(C)CC>>C=C1C[C@H]([C@@H](C)CC)C1=C  -3.4 ± 0.4  92.9 ± 2.0
C=NC(C)(O)/C=C(/C)N>>C=N/C(C)=C/C(C)=N.O  14.3 ± 0.6  43.5 ± 0.6
C=NC(C)(O)/C=C(/C)N>>CC(=N)[C@H]1CN[C@]1(C)O  0.3 ± 0.6  49.3 ± 0.6
C=NC(C)(O)/C=C(/C)N>>CC1=CC(C)(O)NCN1  -13.2 ± 0.6  50.4 ± 0.6
C=NC(C)(O)/C=C(/C)N>>C=N.CC(=N)CC(C)=O  10.9 ± 0.6  52.8 ± 0.6
C=NC(C)(O)/C=C(/C)N>>C#N.C/C(O)=C\C(C)N  11.8 ± 0.6  53.7 ± 0.6
C=NC(C)(O)/C=C(/C)N>>C=NC(C)(O)CC(C)=N  -1.8 ± 0.6  59.2 ± 0.6
C=NC(C)(O)/C=C(/C)N>>C=NC(=C)/C=C(/C)N.O  13.3 ± 0.6  72.0 ± 0.6
C=CC(C)C#CS>>C[C@H]1C(=C=S)[C@@H]1C  -3.6 ± 0.5  34.3 ± 0.5
C=CC(C)C#CS>>C=CC(C)C=C=S  -12.8 ± 0.5  45.1 ± 0.5
C=CC(C)C#CS>>C[C@H]1[C@H]2C[C@]12[C]S  42.3 ± 0.5  56.7 ± 0.5
C=CC(C)C#CS>>CC1=CCC(S)=C1  -38.5 ± 0.5  63.1 ± 0.5
C=CC(C)C#CS>>C#C.CC=C=CS  37.8 ± 0.5  69.7 ± 0.5
CCNC#CF.CSPSC>>CCN[C]C(F)P(SC)SC  -39.1 ± 0.8  15.4 ± 0.8
CCNC#CF.CSPSC>>CCN/C=C(/F)P(SC)SC  -61.5 ± 0.8  25.8 ± 2.1
CCNC#CF.CSPSC>>CC[NH2+]/[C-]=C(/F)CSPSC  -15.7 ± 0.8  51.1 ± 0.8
CCNC#CF.CSPSC>>CCN=C=C(C)F.CSPS  -29.0 ± 0.8  62.3 ± 0.8
CB1OC=C(F)C(C)(C)S1>>CB1OC=C(C(C)(C)F)S1  -13.6 ± 0.7  73.8 ± 0.8
CB1OC=C(F)C(C)(C)S1>>CB1OC[C@]2(F)C[C@]2(C)S1  8.9 ± 0.7  88.0 ± 2.1
CB1OC=C(F)C(C)(C)S1>>CB1O[C@H]2[C@@](C)(F)[C@@]2(C)S1  8.0 ± 0.7  90.0 ± 2.1
CB1OC=C(F)C(C)(C)S1>>CB1OC#CC(C)(C)S1.F  67.5 ± 0.7  90.5 ± 0.7
CS(=O)(=O)/C=C/c1ccccc1>>C=S(=O)(O)/C=C/c1ccccc1  46.8 ± 0.8  62.5 ± 0.8
NC/C=C/CS>>NCCC1CS1  -3.4 ± 0.4  56.2 ± 0.4
NC/C=C/CS>>C=C/C=C/N.S  11.8 ± 0.4  68.2 ± 0.5
CC#C/C=C/c1cccc(C2CO2)c1>>CC#C/C=C/c1cccc(CC=O)c1  -21.0 ± 0.6  53.5 ± 2.1
C#CC/C=C/c1cccc(OC)c1>>COc1cccc(C2C=CC=C2)c1  -30.6 ± 0.5  66.3 ± 0.6
N#CN(CO)CO>>C=O.N=C=NCO  23.9 ± 0.5  44.0 ± 0.5
N#CN(CO)CO>>C=NC#N.C=O.O  35.1 ± 0.5  47.0 ± 0.5
N#CN(CO)CO>>C=O.N#CNCO  20.3 ± 0.5  55.8 ± 0.5
C=C[C@]1(ONC)C[C@@H]1C>>C=CC(=O)C(C)CNC  -56.0 ± 0.6  45.0 ± 2.1
C=C[C@]1(ONC)C[C@@H]1C>>C=CC/C(=C/C)ONC  -7.9 ± 0.6  53.4 ± 0.6
C=C[C@]1(ONC)C[C@@H]1C>>C=CC1=CC1C.CNO  37.1 ± 0.6  85.1 ± 0.6
C=C[C@]1(ONC)C[C@@H]1C>>C=C=C1CC1C.CNO  36.5 ± 0.6  87.6 ± 0.6